Ring closure (ring of 4): 12 computed examples (gas phase, no zero-point energy; closed-shell steps only; machine-learned potential, ±3 kJ/mol)

barrier, reaction energy in kJ/mol
CC(=C(\N)Cl)/C(C)=C/S>>CC1=C(C)[C@](N)(Cl)[C@@H]1S  145  4
N#CCc1cccnc1[N+](=O)[O-]>>N#CCC12C=CC=NC1=[N+]([O-])O2  272  213
C=CC(C(S)=C=O)=C(C)C>>C=CC1=C(S)C(=O)C1(C)C  108  -38
C=C(C)C(=N)ON>>CC1=C(ON)NC1  239  120
O=[N+]([O-])c1cccnc1>>[O-][N+]1=C2C=CC=NC2O1  258  222
C=Cc1ccccn1>>C1=CC2CC=C2N=C1  254  181
COOc1ncccc1[N+](=O)[O-]>>COOC1=NC=CC2O[N+]([O-])=C12  233  201
O=[N+]([O-])c1cccnc1>>[O-][N+]1=C2C=NC=CC2O1  267  236
BC(F)C(C)(C)OC>>C[O+]1[BH2-]C(F)C1(C)C  21  -29
C/C=C(/C=C\N)CF>>C[C@H]1C(CF)=C[C@H]1N  218  60
C=C(C)c1cccnc1>>CC1=C2C=CC=NC2C1  237  166
O=[N+]([O-])c1cccnc1Br>>[O-][N+]1=C2C=CC=NC2(Br)O1  243  195